Calculated start, saddle point and product (gas phase, electronic energies; machine-learned potential, ±2 kJ/mol)

OC1(F)CCB([SiH3])C1 → C=C(F)CCB(O)[SiH3]

Reactant (Å):
O -2.000 -1.111 -0.489
C -0.975 -1.242 0.441
F -1.147 -2.448 1.107
C -0.946 -0.094 1.442
C -0.282 1.057 0.673
B 0.674 0.352 -0.365
Si 2.092 1.269 -1.458
C 0.335 -1.180 -0.322
H -2.831 -1.047 -0.009
H -1.943 0.129 1.822
H -0.327 -0.397 2.287
H -1.025 1.578 0.053
H 0.165 1.823 1.306
H 3.271 1.502 -0.588
H 2.538 0.482 -2.626
H 1.625 2.590 -1.935
H 1.115 -1.633 0.305
H 0.306 -1.736 -1.256

Transition state (Å), 104 kJ/mol above it:
O -1.188 -0.397 -0.904
C -0.597 -1.370 0.748
F -1.394 -2.393 0.692
C -0.898 -0.245 1.679
C -0.149 0.912 0.973
B 0.170 0.181 -0.456
Si 1.279 1.095 -1.871
C 0.689 -1.337 0.131
H -1.880 0.270 -0.943
H -1.973 -0.112 1.768
H -0.509 -0.504 2.667
H -0.778 1.800 0.892
H 0.745 1.198 1.527
H 2.596 1.535 -1.342
H 1.559 0.239 -3.050
H 0.607 2.317 -2.389
H 1.492 -1.168 0.844
H 0.874 -2.132 -0.580

Product (Å), at -61 kJ/mol:
O -0.559 -0.315 -1.627
C -0.464 -1.755 1.290
F -1.323 -2.583 1.925
C -0.900 -0.334 1.407
C -0.014 0.683 0.689
B -0.006 0.679 -0.893
Si 0.886 2.184 -1.925
C 0.596 -2.277 0.688
H -0.881 -1.051 -1.094
H -1.928 -0.274 1.036
H -0.962 -0.108 2.474
H -0.316 1.686 1.006
H 1.022 0.595 1.039
H 2.355 2.086 -1.752
H 0.590 2.151 -3.372
H 0.481 3.506 -1.393
H 1.301 -1.640 0.180
H 0.767 -3.341 0.708

Changing bonds at start, saddle and product (Å; atoms numbered as listed): O1–C2 1.39, 2.01, 3.25; B6–C8 1.57, 1.71, 3.41; O1–B6 3.05, 1.54, 1.35